Lowest calculated barriers found (electronic energies, gas phase; reactants and products apart; closed-shell steps only; machine-learned potential)

CCCC(S)C/C=C/O

| product | barrier (kcal/mol) | reaction energy (kcal/mol) |
|---|---|---|
| CCC[C@@H]1CC[C@H](O)S1 | 53.0 ± 0.6 | -19.4 ± 0.6 |
| CCC[C@@H]1C[C@@H](CO)S1 | 56.8 ± 2.1 | -2.4 ± 0.6 |
| CCCC(S)CCC=O | 62.2 ± 0.6 | -8.2 ± 0.6 |
| C=CCO.CC/C=C/S | 64.7 ± 0.6 | 28.8 ± 0.6 |
| C=CCO.CC/C=C\S | 68.6 ± 0.6 | 28.4 ± 0.6 |
| C/C=C/O.CCCC=S | 77.2 ± 0.6 | 22.4 ± 0.6 |
| CCC.O/C=C/CC=S | 82.0 ± 0.6 | 22.8 ± 0.6 |

CP(O)CO.O=C1OC(O)=NC1=S

| product | barrier (kcal/mol) | reaction energy (kcal/mol) |
|---|---|---|
| CP(O)COC(=O)/C(S)=N\C(=O)O | 17.1 ± 0.9 | -19.3 ± 0.9 |

C/C(Cl)=N\CN

| product | barrier (kcal/mol) | reaction energy (kcal/mol) |
|---|---|---|
| C=NC(=C)Cl.N | 53.0 ± 0.5 | 18.9 ± 0.4 |

C[C@@H](OCN)[C@@H](N)/C=C/Cl

| product | barrier (kcal/mol) | reaction energy (kcal/mol) |
|---|---|---|
| C=N.C[C@@H](O)[C@@H](N)/C=C/Cl | 60.7 ± 0.7 | 16.4 ± 0.7 |
| CCOCN.N=C/C=C/Cl | 107.0 ± 0.7 | 18.6 ± 0.7 |